Calculated reactions, lowest barriers found (gas phase, electronic energies; relative to the pair in contact; products in contact; closed-shell steps only)

reactant: F.O=S([O-])(Cl)=Cc1cccs1
product: F.O=S(O)(Cl)=CC#C/C=C\[S-]
barrier: 84.7 ± 0.9 kcal/mol
reaction energy: 78.0 ± 2.1 kcal/mol